Easiest reactions found, calculated (gas phase, electronic energies; relative to separate molecules; ±0.8 kcal/mol)

reaction, barrier, reaction energy (kcal/mol)
C1=C2[SiH2]C2C1.NC1OC=C1Cl>>NC1=C(Cl)[C@H]([C@@H]2C[C@H]3[SiH2][C@@H]23)O1  18.5  -59.2
CNCC1=NC1.CS[C@H]1C[C@@H]1O>>CNC[C@]1(O[C@H]2C[C@@H]2SC)CN1  40.4  -24.2